Isomers by computed energy, eV (electronic energies, gas phase; best shapes found; machine-learned potential)

C=CC1(Cl)CCCNC1=C=O < C=CCC(Cl)(C=C)C(=N)C=O < C[C@H]1N2CCC[C@@]1(Cl)C2=C=O < C=CCNC(=C=O)/C(Cl)=C\C < [O-]C1=C=[NH+]CCC/C(Cl)=C/C1
0.00, 0.33 ± 0.03, 0.76 ± 0.03, 0.93 ± 0.03, 1.01 ± 0.03

C#CC(C)=C=S < C#CC#CSC < CS[C]C1=C=C1
0.00, 0.50 ± 0.02, 2.61 ± 0.02

CC(N)/N=C/C=S < CC(N)N=C=CS < CC(N)[NH+]=C=C[S-]
0.00, 0.40 ± 0.02, 1.13 ± 0.02

COC(=O)c1ccc(N)cc1 < COC(=O)C1=CCC(=N)C=C1 < COC(=O)C1=CCC(N)=C=C1
0.00, 1.25 ± 0.03, 3.17 ± 0.04

CS(=O)c1ccc(C(F)F)cc1 < [CH2-][S+](O)c1ccc(C(F)F)cc1 < [CH2-][S+]1OC2CC(C(F)F)=CC=C21
0.00, 1.30 ± 0.04, 2.65 ± 0.04

CC[C@H](O)O[Si@@H](O)OC < CO[SiH2]OC(O)CCO < CO[SiH2]OC(CO)CO
0.00, 2.16 ± 0.03, 2.40 ± 0.03

CCC1CSC(C)=C1Cl < CCC1=CC(C)(Cl)SC1 < CCC1=C(C(C)Cl)SC1 < CCC(=C=C(C)Cl)CS
0.00, 0.01 ± 0.03, 0.77 ± 0.03, 1.39 ± 0.03

CC(=C=O)C(C)=C1CC1 < CC#COC(C)=C1CC1 < C/C=[C-]/[O+]=C(/C)C1=CC1
0.00, 1.71 ± 0.02, 3.65 ± 0.09

Nc1ccc(OC(F)(F)F)cc1 < N=C1C=CC(OC(F)(F)F)=CC1 < FC(F)(F)OC1=C[C@H]2N[C@H]2C=C1 < NC1=C=CC(OC(F)(F)F)=CC1
0.00, 1.21 ± 0.04, 1.93 ± 0.04, 3.07 ± 0.04

NC1C/C(=N/O)C1=O < NC1=C(O)/C(=N/O)C1 < C=C(N=O)/C(O)=C/N < NC1CC(N=O)=C1O < N[C@H]1[C@@H]2/C(=N\O)[C@]12O
0.00, 0.24 ± 0.03, 0.57 ± 0.03, 0.77 ± 0.03, 1.67 ± 0.03